Lowest calculated barriers found (gas phase, no zero-point energy; products apart, ions in contact; closed-shell steps only; machine-learned potential)

C[C@@H]1C[C@H]1CCBr

| product | barrier (kcal/mol) | reaction energy (kcal/mol) |
|---|---|---|
| C=C(C)CCCBr | 69.9 ± 0.5 | -7.5 ± 0.5 |
| CC(C)/C=C/CBr | 79.4 ± 2.1 | -6.8 ± 0.5 |

C/C=C\C(=O)NC

| product | barrier (kcal/mol) | reaction energy (kcal/mol) |
|---|---|---|
| C/C=C\C(O)=N/C | 44.8 ± 0.5 | +13.9 ± 0.5 |
| CNC(C)C=C=O | 61.1 ± 0.5 | +23.8 ± 0.5 |
| CC=C=C(O)NC | 69.5 ± 0.5 | +40.2 ± 0.5 |
| CCC1C(=O)N1C | 77.9 ± 0.5 | +32.3 ± 0.5 |

CC/C(Cl)=C1/O[C@@H](Cl)[C@H]1Br

| product | barrier (kcal/mol) | reaction energy (kcal/mol) |
|---|---|---|
| Br.C/C=C(/Cl)C1=CC(Cl)O1 | 49.2 ± 0.7 | +21.9 ± 0.7 |
| CC[C@@](Cl)(Br)C1=C[C@H](Cl)O1 | 51.6 ± 2.1 | +7.6 ± 0.7 |
| CCC(Cl)=C=CBr.O=CCl | 73.3 ± 0.7 | +16.6 ± 0.7 |
| CC/C(Cl)=C(/Cl)C(Br)C=O | 73.8 ± 0.8 | -13.9 ± 0.7 |
| CC=C=C1O[C@@H](Cl)[C@H]1Br.Cl | 77.6 ± 0.7 | +32.2 ± 0.7 |

N=C([O-])CCF

| product | barrier (kcal/mol) | reaction energy (kcal/mol) |
|---|---|---|
| NC(=O)C[CH-]F | 39.4 ± 0.4 | +36.6 ± 0.4 |
| C=C.F.N#C[O-] | 50.4 ± 0.4 | -14.3 ± 0.4 |
| C=CC(=N)[O-].F | 51.9 ± 0.4 | -11.3 ± 0.4 |
| N/C([O-])=C\CF | 53.2 ± 0.4 | +8.6 ± 0.4 |
| C=C.N=C([O-])F | 55.7 ± 0.4 | +6.5 ± 0.4 |

CCCNC(C)CS

| product | barrier (kcal/mol) | reaction energy (kcal/mol) |
|---|---|---|
| C=S.CCCNCC | 74.2 ± 0.6 | +29.9 ± 0.6 |
| C=CC.CC(N)CS | 77.4 ± 0.6 | +17.4 ± 0.6 |
| C.CCC/N=C/CS | 84.8 ± 2.1 | +13.6 ± 0.6 |
| C.C=CNC(C)CS | 97.6 ± 2.1 | +16.8 ± 0.6 |
| C=NC(C)CS.CC | 110.0 ± 0.6 | +17.8 ± 0.6 |

C/C=C1/NN=C1O

| product | barrier (kcal/mol) | reaction energy (kcal/mol) |
|---|---|---|
| CC=C=C(O)N=N | 41.5 ± 0.5 | +9.6 ± 0.5 |
| C/C=C1/NNC1=O | 53.6 ± 0.5 | -13.4 ± 0.5 |
| C/C=C/NN=C=O | 80.3 ± 0.5 | -14.4 ± 0.5 |
| CC#C/C(O)=N\N | 80.8 ± 0.5 | -0.6 ± 0.5 |
| C=CC1=C(O)NN1 | 91.5 ± 0.5 | +12.7 ± 0.5 |